Addition: 15 computed examples (gas phase, electronic energies; relative to separate molecules; closed-shell steps only)

(barrier; kJ/mol)
BC.NCc1ccc[nH]1 | CB[C@@H]1C=CN[C@H]1CN | 37 ± 3
Oc1ccc[nH]1.c1c[nH]cn1 | O=C1NC=C[C@@H]1[C@@H]1CN=CN1 | 128 ± 3
CSc1ccc[nH]1.Cl | CS[C@@H]1NC=C[C@H]1Cl | 129 ± 2
C#CC(O)PS.CC1=CSNN1 | C=C1NNS[C@@H]1C(=C)[C@@H](O)PS | 147 ± 4
C=P.OCc1ccc[nH]1 | PCOCc1ccc[nH]1 | 153 ± 3
CC(=S)C1=CC1.C[C@@H]1C[C@@]1(F)S | C/C(S)=C1\C[C@@H]1[C@@H]1[C@@H](C)[C@]1(F)S | 158 ± 4
CC(=O)O.CP(C)c1ccc[nH]1 | CC(=O)OC1C=C(P(C)C)NC1 | 160 ± 4
OB(O)c1ccc[nH]1.[SiH4] | OB(O)C1([SiH3])C=CCN1 | 186 ± 3
C#[N+][O-].Cc1ccc[nH]1 | O/N=C\Cc1ccc[nH]1 | 190 ± 3
CS.OCCc1ccc[nH]1 | CSC1C=C(CCO)NC1 | 195 ± 3
C=COC.FCc1ccc[nH]1 | CO[C@@H](C)[C@@H]1C=CN/C1=C\F | 196 ± 3
C=C/C=C/OC.Nc1ccc[nH]1 | C=CC[C@@H](OC)[C@H]1C=CN=C1N | 201 ± 4
NO.Oc1ccc[nH]1 | NOC1CC=C(O)N1 | 214 ± 2
CS.FCc1ccc[nH]1 | CS[C@@H]1C=CN[C@H]1CF | 259 ± 9
C=C(C)c1ccc[nH]1.CCO | C=C(C)[C@@H]1NC=C[C@H]1OCC | 259 ± 3